Lowest calculated barriers found (electronic energies, gas phase; products apart; machine-learned potential, ±0.5 kcal/mol)

{
 "reactant": "C=C=CCN=N",
 "reactions_kcal_mol": [
  {
   "product": "C=CC=C.N#N",
   "barrier": 12.5,
   "reaction_energy": -68.2,
   "type": "loss of nitrogen"
  },
  {
   "product": "C#CC1CN1N",
   "barrier": 47.9,
   "reaction_energy": 17.5
  }
 ]
}


{
 "reactant": "C=C(C)C(=O)[C@@]12N[C@@H]1O2",
 "reactions_kcal_mol": [
  {
   "product": "C=C(C)C(=O)C(=N)C=O",
   "barrier": 6.0,
   "reaction_energy": -64.3
  },
  {
   "product": "C=C(C)C(=O)C(=O)C=N",
   "barrier": 8.2,
   "reaction_energy": -63.5
  }
 ]
}